Computed reactions, easiest found (gas phase, electronic energies; reactants and products apart; closed-shell steps only; from a machine-learned potential)

{"reactant": "CC[C@@]1(O)[C@@H]2CN1CC=N2", "reactions_kcal_mol": [{"product": "CCC(=O)C1CNCC=N1", "reaction_energy": -22.8, "barrier": 40.4, "error": 0.7}, {"product": "CCC(=O)N1CC=NCC1", "reaction_energy": -34.6, "barrier": 45.3, "error": 0.7}, {"product": "C=C/N=C\\C/N=C(/O)CC", "reaction_energy": -7.6, "barrier": 47.0, "error": 0.7}]}

{"reactant": "C=C1[C@@H](N)[C@@H](C)[C@@H](F)[C@]1(C)S", "reactions_kcal_mol": [{"product": "C[C@H]1[C@@H](F)[C@]2(C)S[C@]2(C)[C@H]1N", "reaction_energy": -8.5, "barrier": 50.2, "error": 0.8}, {"product": "C[C@H]1[C@@H](F)[C@](C)(S)[C@@]2(C)N[C@@H]12", "reaction_energy": 5.5, "barrier": 75.3, "error": 0.8}, {"product": "C=C(C(C)=S)[C@@H](N)[C@@H](C)CF", "reaction_energy": 14.0, "barrier": 80.7, "error": 0.8}]}

{"reactant": "CC(C)=C1[C@@H](C)[Si@@H]1NN", "reactions_kcal_mol": [{"product": "CC(C)=CC(C)/[SiH]=N/N", "reaction_energy": 4.9, "barrier": 59.2, "error": 0.7}]}

{"reactant": "C[SiH2]C1(C)C=NCC1", "reactions_kcal_mol": [{"product": "CC1=CN=CC1.C[SiH3]", "reaction_energy": 25.4, "barrier": 53.5, "error": 0.6}, {"product": "C[SiH-]C1(C)C=[NH+]CC1", "reaction_energy": 34.1, "barrier": 63.0, "error": 0.6, "type": "[1,4] hydrogen shift"}, {"product": "C[SiH2]C1(C)C=[NH+][CH-]C1", "reaction_energy": 37.2, "barrier": 75.2, "error": 0.6, "type": "[1,2] hydrogen shift"}, {"product": "C.C[SiH2]C1=CN=CC1", "reaction_energy": 13.6, "barrier": 76.4, "error": 0.6, "type": "loss of methane"}, {"product": "[C-]#[N+]CCC(C)[SiH2]C", "reaction_energy": 17.8, "barrier": 77.2, "error": 0.6}]}

{"reactant": "CCSCCF.ClC(Br)=C1CC1", "reactions_kcal_mol": [{"product": "FCCSCCCC/C=C(/Cl)Br", "reaction_energy": -38.6, "barrier": 73.2, "error": 2.2}, {"product": "CCS[C@@H](CF)C1([C@@H](Cl)Br)CC1", "reaction_energy": -35.5, "barrier": 86.8, "error": 0.9, "type": "addition"}, {"product": "CCSC[C@@H](F)C1([C@@H](Cl)Br)CC1", "reaction_energy": -37.5, "barrier": 88.3, "error": 0.8, "type": "addition"}, {"product": "CCSC[C@@H](F)C1([C@H](Cl)Br)CC1", "reaction_energy": -37.1, "barrier": 90.4, "error": 0.8, "type": "addition"}]}

{"reactant": "C[C@@H](S)[C@@H]1NS1.OCC#CC=S", "reactions_kcal_mol": [{"product": "C[C@@H](S[C@@H](S)C#CCO)[C@@H]1NS1", "reaction_energy": -20.2, "barrier": 28.9, "error": 0.8, "type": "addition"}]}

{"reactant": "CN1[C@@H]2C[C@@]21N", "reactions_kcal_mol": [{"product": "C/N=C/C[C]N", "reaction_energy": -11.6, "barrier": 21.6, "error": 0.5}, {"product": "C=C(N)/C=N/C", "reaction_energy": -51.8, "barrier": 27.9, "error": 0.4}, {"product": "C=C/C(N)=N\\C", "reaction_energy": -51.6, "barrier": 31.0, "error": 0.4}, {"product": "C/N=C\\C[C]N", "reaction_energy": -8.5, "barrier": 32.2, "error": 0.4}, {"product": "C=CN(C)[C]N", "reaction_energy": -24.5, "barrier": 35.2, "error": 0.4}, {"product": "CN1CCC1=N", "reaction_energy": -47.7, "barrier": 83.3, "error": 0.4}]}

{"reactant": "CC#CC1(O)CS1", "reactions_kcal_mol": [{"product": "CC#CC(=O)CS", "reaction_energy": -10.4, "barrier": 25.8, "error": 0.5}, {"product": "C=C=C=C(O)CS", "reaction_energy": 7.5, "barrier": 46.7, "error": 0.5}, {"product": "C=[S+][C-](O)C#CC", "reaction_energy": 32.4, "barrier": 49.3, "error": 2.1, "type": "ring opening"}, {"product": "CC(O)=C=C1CS1", "reaction_energy": 4.2, "barrier": 70.8, "error": 0.5, "type": "[1,3] shift of a group"}, {"product": "CC=C=C(O)C=S", "reaction_energy": -7.3, "barrier": 77.2, "error": 0.5}]}

{"reactant": "CCCNC(=S)CCC", "reactions_kcal_mol": [{"product": "CCC/N=C(/S)CCC", "reaction_energy": 14.5, "barrier": 39.7, "error": 0.7, "type": "[1,3] hydrogen shift"}, {"product": "C=CC.CCCC(=N)S", "reaction_energy": 32.0, "barrier": 61.1, "error": 0.6, "type": "loss of propene"}, {"product": "CCC.CCCN=C=S", "reaction_energy": 16.1, "barrier": 89.1, "error": 0.6}, {"product": "C=CC.CCCC(N)=S", "reaction_energy": 21.2, "barrier": 91.8, "error": 0.6, "type": "loss of propene"}, {"product": "CC.CCCC1=NCS1", "reaction_energy": 31.3, "barrier": 101.3, "error": 0.6, "type": "loss of ethane"}]}

{"reactant": "CC1(N)C=C(C[SiH2]N)C1", "reactions_kcal_mol": [{"product": "C=C(/C=C(\\C)N)C[SiH2]N", "reaction_energy": -9.9, "barrier": 27.3, "error": 0.6, "type": "ring opening"}, {"product": "C=C(/C=C(/C)N)C[SiH2]N", "reaction_energy": -13.7, "barrier": 39.0, "error": 0.7, "type": "ring opening"}, {"product": "CC1([NH3+])C=C(C[SiH2]N)[CH-]1", "reaction_energy": 59.7, "barrier": 66.6, "error": 0.7, "type": "[1,3] hydrogen shift"}, {"product": "C[C@@]12C[C@@H](C[SiH2]N)[C@@H]1N2", "reaction_energy": 13.6, "barrier": 82.5, "error": 0.7}, {"product": "C[C@@]1(N)C[C@H]2C[SiH2]N[C@@H]21", "reaction_energy": 5.7, "barrier": 86.5, "error": 0.6}]}

{"reactant": "C/C=C(\\C)CNC(CO)OCl", "reactions_kcal_mol": [{"product": "C/C=C(\\C)C/N=C/CO.OCl", "reaction_energy": 15.8, "barrier": 47.1, "error": 0.8}]}

{"reactant": "NC1=C(O)OCC1", "reactions_kcal_mol": [{"product": "NC1(C(=O)O)CC1", "reaction_energy": -14.5, "barrier": 46.1, "error": 2.1, "type": "[1,3] shift of a group"}, {"product": "NC(=C=O)CCO", "reaction_energy": 13.1, "barrier": 54.4, "error": 0.5}, {"product": "N=C1CCOC1=O.[H][H]", "reaction_energy": 7.6, "barrier": 65.1, "error": 0.5, "type": "loss of hydrogen"}, {"product": "CCOC(O)=C=N", "reaction_energy": 33.8, "barrier": 112.5, "error": 0.5}]}